Isomers by computed energy, eV (gas phase, electronic energies; best shapes found; machine-learned potential, ±0.03 eV)

CC1=CCSSC1(C)C < C[C@]12CCSS[C@@]1(C)C2 < CC1=CCS(=S)C1(C)C < C/C(=C/C=S)C(C)(C)S
0.00, 0.35, 0.41, 0.96